[R]COC(=S)CC=O ([1,3] hydrogen shift): computed barriers for 5 substituents R (electronic energies, gas phase; closed-shell steps only; lowest routes found; ±0.03 eV)

R = isopropenyl: C=C(C)COC(=S)CC=O → C=C(C)CO/C(S)=C/C=O

barrier, reaction energy (eV)
isopropenyl: 2.36, 0.29
H: 2.39, 0.56
acetamido: 2.49, 0.30
cyano: 2.49, 0.44
methyl: 2.37, 0.26